Lowest calculated barriers found (gas phase, electronic energies; products apart; closed-shell steps only; from a machine-learned potential, ±0.6 kcal/mol)

product, barrier, reaction energy (kcal/mol)

Start: C=C(Cl)C[SiH](CC)SC
C=C=C[SiH](CC)SC.Cl	63.7	27.4  (loss of hydrogen chloride)
C/C=[SiH]/SC.C=C(C)Cl	95.0	53.0
CC[Si@@H]1C[C@@H](Cl)CCS1	97.8	-19.7
CC[Si@@H]1C[C@H](Cl)CCS1	98.9	-20.1
CS[Si@@H]1CC[C@@](C)(Cl)C1	99.3	-18.6